Calculated reactions (gas phase, no zero-point energy; ±2 kJ/mol)

NC(/N=[CH:2]/CF)=[CH2:1]>>NC1=N[CH:2](CF)[CH2:1]1
formed C1-C2
barrier 129 kJ/mol

NC(/N=[CH:2]/CF)=[CH2:1]>>N/C(=N\[C:2]CF)[CH3:1]
broken C2-H3; formed C1-H3
barrier 206 kJ/mol

FC/C=N/C(=[CH2:1])[NH2:2]>>FC/C=N/C([CH3:1])=[NH:2]
broken N2-H3; formed C1-H3
barrier 259 kJ/mol

C=C(N)/[N:1]=C/[CH2:2]F>>C=C(N)[NH:1]/C=[CH:2]/F
broken C2-H3; formed N1-H3
barrier 284 kJ/mol

C=C(N)/N=[CH:1]/[CH2:2][F:3]>>C=C(N)N=[C:1]=[CH2:2].[FH:3]
broken C1-H4, C2-F3; formed F3-H4
barrier 334 kJ/mol